Computed reactions and their energies (gas phase, no zero-point energy; reactants and products apart; ±0.7 kcal/mol)

reaction, reaction energy (kcal/mol)
N[C@@H]1OCB(O)[C@]1(O)Cl>>[NH2+]=C1OC[B-](O)(Cl)C1O,-23.1
N[C@@H]1OCB(O)[C@]1(O)Cl>>Cl.NC1OCB(O)C1=O,+15.5
N[C@@H]1OCB(O)[C@]1(O)Cl>>N=CC(O)(Cl)B(O)CO,+3.5
CC(=O)C(C)=C=CNCN>>C=N.CC(=O)/C(C)=C\C=N,+6.5
CC(=O)C(C)=C=CNCN>>C=NC=C=C(C)C(C)=O.N,+14.4
CC(=O)C(C)=C=CNCN>>C=N.CC(=O)C(C)=C=CN,+19.5
C#CC(F)N=C.C=NC(S)CO>>C=NC(F)C(=C)C/N=C(\S)CO,-51.1
C#CC(F)N=C.C=NC(S)CO>>C#CC(F)N(C)C/N=C(\S)CO,-28.4
C/N=C1/CC1=S>>C=C1S/C1=N\C,-19.9
C/N=C1/CC1=S>>C=NC1=C(S)C1,+6.1